Calculated reactions (gas phase, no zero-point energy; products apart; closed-shell steps only; ±3 kJ/mol)

C[CH2:1][O:2]/C(N)=[N:3]/CCN → C[CH2:1][N:3](CCN)C(N)=[O:2] ([1,3] shift of a group): broken C1–O2; formed C1–N3; reaction energy -81 kJ/mol, Ea = 248 kJ/mol

CCO/[C:1](N)=N/[CH2:2][CH2:3][NH2:4] → CCO[CH:1](N)N=[CH2:2].[CH2:3]=[NH:4] (fragmentation): broken C2–C3, N4–H5; formed C1–H5; reaction energy +182 kJ/mol, Ea = 309 kJ/mol

CCO/C(=N/[CH2:2][CH2:3]N)[NH2:1] → CCOC(N=[CH2:2])=[NH:1].N[CH3:3] (loss of methylamine): broken N1–H4, C2–C3; formed C3–H4; reaction energy +127 kJ/mol, Ea = 373 kJ/mol